Calculated reaction path (electronic energies, gas phase; machine-learned potential, ±0.8 kcal/mol)

C[C@H](O)N(C)C1=NCN[C@@H]1N → CC=O.CNC1=NCNC1N (loss of acetaldehyde)

Start (Å)
C -1.68 -0.39 -1.85
C -1.21 -1.29 -0.72
O -2.04 -1.18 0.41
N 0.22 -1.18 -0.41
C 0.85 -2.42 0.02
C 0.77 -0.05 0.13
N 1.86 -0.06 0.81
C 2.18 1.32 1.16
N 1.27 2.21 0.43
C 0.16 1.35 0.03
N -1.00 1.43 0.93
H -1.83 0.63 -1.51
H -0.98 -0.41 -2.68
H -2.65 -0.75 -2.18
H -1.32 -2.32 -1.05
H -1.98 -0.25 0.69
H 1.93 -2.30 -0.04
H 0.53 -3.22 -0.65
H 0.59 -2.67 1.04
H 2.07 1.44 2.24
H 3.22 1.55 0.91
H 1.73 2.54 -0.41
H -0.17 1.62 -0.97
H -1.35 2.38 0.92
H -0.68 1.26 1.88

Saddle point (Å), 51.4 kcal/mol above the start
C -1.17 -0.28 -2.19
C -1.19 -1.40 -1.17
O -2.35 -1.56 -0.51
N -0.30 -1.12 0.16
C 0.33 -2.38 0.60
C 0.53 0.02 0.32
N 1.75 -0.09 0.67
C 2.25 1.27 0.88
N 1.24 2.22 0.41
C -0.00 1.44 0.28
N -0.98 1.60 1.34
H -1.71 0.58 -1.81
H -0.16 -0.00 -2.49
H -1.70 -0.65 -3.06
H -0.73 -2.31 -1.59
H -1.46 -1.12 0.46
H 1.20 -2.60 -0.01
H -0.42 -3.16 0.49
H 0.63 -2.29 1.64
H 2.45 1.38 1.95
H 3.19 1.41 0.35
H 1.50 2.57 -0.49
H -0.49 1.69 -0.65
H -1.38 2.53 1.30
H -0.54 1.50 2.24

Product (Å), 8.5 kcal/mol from the start
C -1.62 -0.55 -2.66
C -1.86 -1.83 -1.93
O -2.68 -1.98 -1.05
N -0.11 -0.94 0.46
C 0.34 -2.28 0.80
C 0.73 0.11 0.64
N 1.98 0.02 0.89
C 2.50 1.37 0.99
N 1.41 2.32 0.66
C 0.19 1.52 0.55
N -0.82 1.71 1.57
H -2.28 0.23 -2.29
H -0.58 -0.26 -2.53
H -1.79 -0.70 -3.73
H -1.22 -2.68 -2.24
H -1.08 -0.73 0.64
H 1.23 -2.52 0.23
H -0.45 -2.98 0.57
H 0.60 -2.36 1.86
H 2.86 1.53 2.01
H 3.35 1.51 0.32
H 1.61 2.76 -0.22
H -0.30 1.70 -0.41
H -1.16 2.66 1.54
H -0.39 1.60 2.49

Changing bonds at start, saddle and product (Å; atoms numbered as listed): C2–N4 1.46, 1.62, 3.09; O3–H16 0.97, 1.38, 2.64; N4–H16 2.63, 1.20, 1.01